[3,3] sigmatropic shift: 10 computed examples (gas phase, no zero-point energy; closed-shell steps only; from a machine-learned potential)

barrier, reaction energy in kcal/mol
- C=C=C(C)OC(=O)Br → CC#CCOC(=O)Br: 37.2 ± 0.6, -2.5 ± 0.6
- CC1=CCOC(=N)OC1=C=N → CC(=C=C=N)C1COC(=O)N1: 48.8 ± 0.8, -19.8 ± 0.8
- CC1SC=CCC1=O → C/C=C1/CC(C=S)O1: 69.4 ± 0.6, 40.0 ± 0.6
- C=C(C)OC(=C=C=N)N=S → CC(=O)CC(=N)C#CN=S: 25.1 ± 2.1, -19.9 ± 2.1
- C/C(=C\N)C(C)(Cl)OC(=O)Cl → C/C(Cl)=C(\C)C(N)OC(=O)Cl: 15.9 ± 0.8, -1.7 ± 0.8
- C=CCCC(=O)S → C=CCOC(=C)S: 52.1 ± 0.5, 28.3 ± 0.5
- C=N[C@@](C)(CC=O)[C@@H](C)CC → C=COC/N=C(\C)C(C)CC: 44.5 ± 0.8, 8.5 ± 0.8
- CC1=CCC=CNC1 → C=C(C)[C@@H]1C[C@@H]1C=N: 41.0 ± 0.7, 12.6 ± 0.6
- C=CS/C(=C/C)OCN=C → C=CSC(=O)C(C)CN=C: 20.6 ± 0.7, -27.8 ± 0.7
- C=NCSC(=O)S → C=NCOC(=S)S: 36.9 ± 0.5, 11.9 ± 0.5